Computed reactant, transition state and product (gas phase, electronic energies; ±2 kcal/mol)

CC1(N)CC[SiH2]N=C1N=O → CC(=N)CC[SiH2]N=C=NO

Reactant (Å):
C 1.0 -1.4 0.3
C 0.7 0.1 0.4
N 1.8 0.8 1.1
C -0.6 0.4 1.1
C -1.9 -0.3 0.5
Si -2.1 0.4 -1.2
N -0.5 0.8 -1.8
C 0.6 0.6 -1.1
N 1.8 1.0 -1.8
O 2.7 0.3 -1.7
H 1.0 -1.8 1.4
H 2.0 -1.6 -0.1
H 0.3 -1.9 -0.3
H 2.7 0.6 0.7
H 1.6 1.8 1.1
H -0.4 0.0 2.2
H -0.7 1.5 1.2
H -1.8 -1.4 0.6
H -2.7 -0.0 1.2
H -2.6 -0.6 -2.1
H -2.9 1.6 -1.3

Transition state (Å), 26 kcal/mol above it:
C 0.9 -1.4 0.2
C 0.7 0.0 0.6
N 1.8 0.5 1.1
C -0.6 0.5 1.1
C -1.8 -0.2 0.6
Si -2.1 0.2 -1.3
N -0.5 0.4 -2.0
C 0.5 0.6 -1.4
N 1.7 1.2 -1.5
O 2.8 1.0 -1.2
H 1.0 -2.0 1.1
H 1.9 -1.6 -0.4
H 0.1 -1.8 -0.5
H 2.7 0.4 0.6
H 1.8 1.5 1.4
H -0.5 0.3 2.2
H -0.6 1.6 1.0
H -1.8 -1.3 0.7
H -2.7 0.2 1.1
H -2.9 -0.8 -1.9
H -2.8 1.5 -1.4

Product (Å), at -7 kcal/mol:
C 1.1 -1.4 0.8
C 0.6 -0.0 1.0
N 1.4 1.0 0.7
C -0.8 0.1 1.6
C -1.8 -0.3 0.5
Si -1.8 0.5 -1.1
N -0.4 -0.1 -2.0
C 0.7 0.4 -2.1
N 1.8 0.9 -2.5
O 2.9 0.8 -1.6
H 1.1 -2.0 1.7
H 2.2 -1.4 0.4
H 0.5 -1.9 0.0
H 2.5 0.9 -0.7
H 0.9 1.9 0.9
H -0.9 -0.5 2.5
H -1.0 1.2 1.8
H -1.8 -1.4 0.4
H -2.8 -0.2 1.0
H -3.0 0.2 -1.9
H -1.7 2.0 -0.9

Changing bonds at start, saddle and product (Å; atoms numbered as listed): C2-C8 1.54, 2.08, 3.19; N3-H14 1.01, 1.02, 1.83; O10-H14 2.40, 1.90, 0.98